[R]C1OC1c1cccs1: computed barriers for 5 substituents R (gas phase, no zero-point energy; closed-shell steps only; lowest routes found)

R = chloromethyl: ClC[C@H]1O[C@H]1c1cccs1 → O=C(CCCl)c1cccs1

| R | barrier (kcal/mol) | reaction energy (kcal/mol) |
|---|---|---|
| trifluoromethoxy | 62.6 ± 0.9 | -23.5 ± 0.9 |
| chloromethyl | 64.0 ± 2.1 | -29.0 ± 0.7 |
| 2-thienyl | 47.8 ± 2.2 | -28.3 ± 0.9 |
| H | 63.1 ± 2.1 | -32.4 ± 0.6 |
| isopropyl | 64.9 ± 2.1 | -27.2 ± 0.8 |